Computed reactions and barriers (electronic energies, gas phase; reactants and products apart; closed-shell steps only)

reactant: COC(=O)C[N+](=[CH2:1])[BH-:2](C)C
product: COC(=O)CN([CH3:1])[B:2](C)C
bonds: broken B2–H3; formed C1–H3
barrier: 30.9 ± 0.7 kcal/mol
reaction energy: -35.6 ± 0.7 kcal/mol

reactant: C=[N+](C[C:1](OC)=[O:2])[BH-:3](C)C
product: C=[N+]1C[C:1](OC)([OH:2])[B-:3]1(C)C
bonds: broken B3–H4; formed C1–B3, O2–H4
barrier: 77.0 ± 0.8 kcal/mol
reaction energy: 15.5 ± 0.7 kcal/mol

reactant: C[BH-:5]([N+](CC(=O)[O:2][CH3:3])=[CH2:1])[CH3:4]
product: C[BH:5]N1CC(=O)[O:2][CH2:1]1.[CH3:3][CH3:4]
bonds: broken O2–C3, C4–B5; formed C1–O2, C3–C4
barrier: 83.3 ± 0.7 kcal/mol
reaction energy: -23.0 ± 0.7 kcal/mol


reactant: C1C[CH2:4][CH:3]1[CH2:1][Br:2]
product: C1C[CH2:4][CH2:1][CH:3]1[Br:2]
bonds: broken C1–Br2, C3–C4; formed C1–C4, Br2–C3
barrier: 57.7 ± 0.5 kcal/mol
reaction energy: -20.2 ± 0.4 kcal/mol

reactant: C1C[CH:3]([CH2:1][Br:2])C1
product: C1C[C:3](=[CH2:1])C1.[BrH:2]
bonds: broken C1–Br2, C3–H4; formed Br2–H4
barrier: 59.1 ± 0.5 kcal/mol
reaction energy: 22.5 ± 0.5 kcal/mol

reactant: C1C[CH2:3]C1[CH2:1][Br:2]
product: C1C[C@@H:3]2[C@H]1[CH2:1]2.[BrH:2]
bonds: broken C1–Br2, C3–H4; formed C1–C3, Br2–H4
barrier: 61.9 ± 0.4 kcal/mol
reaction energy: 30.1 ± 0.5 kcal/mol

reactant: BrC[CH:1]1[CH2:2][CH2:3][CH2:4]1
product: BrC[CH:1]=[CH2:4].[CH2:2]=[CH2:3]
bonds: broken C1–C2, C3–C4
barrier: 69.1 ± 2.0 kcal/mol
reaction energy: 23.7 ± 0.4 kcal/mol

reactant: Br[CH2:1][CH:2]1CC[CH2:3]1
product: Br/[CH:1]=[CH:2]\CC[CH3:3]
bonds: broken C1–H4, C2–C3; formed C3–H4
barrier: 100.1 ± 0.4 kcal/mol
reaction energy: -2.6 ± 0.4 kcal/mol


reactant: BrCOc1cc[cH:2][cH:1]c1.[BH3:3]
product: BrCOC1=C[CH:1]([BH2:3])[CH2:2]C=C1
bonds: broken B3–H4; formed C1–B3, C2–H4
barrier: 11.8 ± 0.7 kcal/mol
reaction energy: 3.3 ± 0.7 kcal/mol

reactant: BrCO[c:1]1cccc[cH:2]1.[BH3:3]
product: BrCO[C@@H:1]1C=CC=C[C@H:2]1[BH2:3]
bonds: broken B3–H4; formed C1–H4, C2–B3
barrier: 13.6 ± 0.7 kcal/mol
reaction energy: 2.6 ± 0.7 kcal/mol

reactant: BrCO[c:1]1cc[cH:2]cc1.[BH3:3]
product: BrCO[C@@H:1]1C=C[C@@H:2]([BH2:3])C=C1
bonds: broken B3–H4; formed C1–H4, C2–B3
barrier: 33.8 ± 0.7 kcal/mol
reaction energy: 2.2 ± 0.7 kcal/mol

reactant: BrCOc1c[cH:2]cc[cH:1]1.[BH3:3]
product: BrCOC1=C[CH2:2]C=C[CH:1]1[BH2:3]
bonds: broken B3–H4; formed C1–B3, C2–H4
barrier: 36.8 ± 0.8 kcal/mol
reaction energy: -1.6 ± 0.7 kcal/mol

reactant: BrC[O:1][c:2]1cc[cH:3]cc1.[BH3:4]
product: BrC[O+:1]1[C:2]2(C=C[CH2:3]C=C2)[BH2-:4]1
bonds: broken B4–H5; formed O1–B4, C2–B4, C3–H5
barrier: 41.5 ± 0.7 kcal/mol
reaction energy: 1.8 ± 0.7 kcal/mol